Lowest calculated barriers found (gas phase, no zero-point energy; relative to separate molecules; products apart, ions in contact; closed-shell steps only; from a machine-learned potential)

Reactions of O=NC1(Cl)C=CCC1
* ClC1=CC=CC1.N=O, barrier 37 ± 2 kcal/mol   reaction energy 24 ± 1 kcal/mol
* Cl.O=NC1=CC=CC1, barrier 43 ± 2 kcal/mol   reaction energy 9 ± 2 kcal/mol
* O=NC1=CC(Cl)CC1, barrier 50 ± 2 kcal/mol   reaction energy -3 ± 2 kcal/mol
* Cl.O=NC1=CCC=C1, barrier 51 ± 2 kcal/mol   reaction energy 12 ± 2 kcal/mol


Reactions of O[BH2-][NH+]1CC1c1ccc(Cl)cc1
* CC(NBO)c1ccc(Cl)cc1, barrier 55 ± 1 kcal/mol   reaction energy -56 ± 1 kcal/mol


Reactions of C=C1CP(OC)N1
* COP1CC(=N)C1, barrier 45 ± 1 kcal/mol   reaction energy 6 ± 1 kcal/mol
* C=C=C.COP=N, barrier 67 ± 1 kcal/mol   reaction energy 31 ± 1 kcal/mol
* COP1CC[C]N1, barrier 75 ± 2 kcal/mol   reaction energy 19 ± 1 kcal/mol
* COP12=NC1(C)C2, barrier 79 ± 1 kcal/mol   reaction energy -1 ± 1 kcal/mol


Reactions of N=C(O)C=O.NC1CC=NC1
* N[C@H]1C=CN([C@](N)(O)C=O)C1, barrier 42 ± 1 kcal/mol   reaction energy -5 ± 1 kcal/mol
* N[C@H]1C=N[C@H](N[C@@H](O)C=O)C1, barrier 43 ± 1 kcal/mol   reaction energy -4 ± 1 kcal/mol
* NC1C=C[N-]C1.[NH2+]=C(O)C=O, barrier 51 ± 2 kcal/mol   reaction energy 43 ± 2 kcal/mol
* C=O.N=C=O.NC1CC=NC1, barrier 57 ± 1 kcal/mol   reaction energy 10 ± 1 kcal/mol


Reactions of CN/C=C(/S)C(C)P
* CNCC(=S)C(C)P, barrier 54 ± 1 kcal/mol   reaction energy 0 ± 1 kcal/mol


Reactions of FC1=NC1Br.S[C@]12C[C@H]1S2
* Br[C@H]1N=C1S[C@]12C[C@H]1S2.F, barrier 43 ± 1 kcal/mol   reaction energy -19 ± 1 kcal/mol